[R]COC(=O)OC with boron trifluoride: calculated barriers against R (gas phase, no zero-point energy; reactants and products apart; closed-shell steps only; lowest routes found; ±0.9 kcal/mol)

R = 4-cyanophenyl: COC(=O)OCc1ccc(C#N)cc1.FB(F)F → CF.N#Cc1ccc(COC(=O)OB(F)F)cc1

R,barrier / kcal/mol,reaction energy / kcal/mol
methyl,55.1,14.7
cyclopropyl,55.6,14.8
chloromethyl,55.8,15.5
difluoromethyl,56.2,16.1
4-cyanophenyl,56.3,15.0